Loss of hydrogen sulfide: 12 computed examples (gas phase, electronic energies; products apart; closed-shell steps only)

(barrier, reaction energy; kcal/mol)
- C/C=N/C(C)(O)S → C/C=N/C(C)=O.S: 42.1 ± 0.5, 3.2 ± 0.5
- C#CO/C(C)=C/NCS → C#CO/C(C)=C/N=C.S: 44.7 ± 0.6, 14.9 ± 0.6
- FCC1=CNCC1S → FCc1cc[nH]c1.S: 45.0 ± 0.6, -2.2 ± 0.6
- C=C1CCC[C@H]1[C@@H](C)N(O)S → C=C1CCC[C@H]1[C@@H](C)N=O.S: 53.4 ± 2.1, 11.0 ± 0.8
- N[C@](S)(Br)N1C[C@]12CN2 → N=C(Br)N1CC12CN2.S: 53.6 ± 0.6, 16.3 ± 0.7
- C[C@H](O)[C@@]1(S)CCO1 → C/C(O)=C1\CCO1.S: 57.2 ± 0.7, 19.1 ± 0.6
- CCC#CP(S)C(C)C → CC=C=C=PC(C)C.S: 60.6 ± 0.6, 39.8 ± 0.6
- CNO[C@H](CN)[C@H](C)S → C/C=C(/CN)ONC.S: 67.4 ± 0.7, 18.2 ± 0.6
- C[C@H](S)C[C@@H](Br)[Si@](C)(O)CO → C/C=C/[C@@H](Br)[Si@](C)(O)CO.S: 68.9 ± 0.8, 19.3 ± 0.8
- C[C@H](S)C[C@@H](Br)[Si@](C)(O)CO → C=CC[C@@H](Br)[Si@](C)(O)CO.S: 69.7 ± 0.8, 24.2 ± 0.8
- CNO[C@H](CN)[C@H](C)S → C=CC(CN)ONC.S: 73.0 ± 0.7, 21.9 ± 0.6
- C[C@H](S)[C@@H](N)/N=C\O → C/C=C(N)\N=C/O.S: 74.2 ± 0.6, 18.2 ± 0.6